Computed reactions, easiest found (gas phase, no zero-point energy; relative to separate molecules; ±0.9 kcal/mol)

# BrC1=COPS1.CNC(=O)CO

| product | reaction energy (kcal/mol) | barrier (kcal/mol) | kind |
|---|---|---|---|
| CNC(CO)OP1OC=C(Br)S1 | -19.8 | 31.7 | addition |
| C/N=C(/CO)OC1(Br)COPS1 | 4.2 | 57.7 | addition |
| CN[C@@]1(CO)OPS[C@]1(Br)C=O | 0.0 | 58.2 |  |

* * *

# C=C1PO/C1=C\S.C[C@@]1(Cl)N[C@@H]1Cl

| product | reaction energy (kcal/mol) | barrier (kcal/mol) | kind |
|---|---|---|---|
| C=C1PO[C@@]1(CS)N1[C@H](Cl)[C@]1(C)Cl | -22.8 | 43.3 | addition |
| CC1=[PH]2OC12C(S)N1C(Cl)C1(C)Cl | -18.4 | 46.2 |  |
| CC1(Cl)C(Cl)N1CC1=[PH]2OC12CS | -18.4 | 50.9 |  |